Isomers, calculated energies in kcal/mol (gas phase, no zero-point energy; best shapes found; ±0.8 kcal/mol)

| isomer | energy |
|---|---|
| CC(F)(CS)NBC[SiH2]C=O | 0 |
| O=C[SiH2]CBNCC(F)CS | 7 |
| O=C[SiH2]C[BH2-][NH+]1CC1(F)CS | 58 |